Calculated reactions, lowest barriers found (electronic energies, gas phase; reactants and products apart; closed-shell steps only; from a machine-learned potential)

reaction, barrier, reaction energy (kJ/mol)
C=CC(S)(C[SiH3])C(O)O>>C/C=C(/S)C[SiH3].O=CO,185 ± 3,-4 ± 3
C=CC(S)(C[SiH3])C(O)O>>C=CC(S)(C=O)C[SiH3].O,194 ± 3,51 ± 3
C=CC(S)(C[SiH3])C(O)O>>C[C@H]1S[C@]1(C[SiH3])C(O)O,224 ± 3,-35 ± 3
C=CC(S)(C[SiH3])C(O)O>>C=C/C(=C\[SiH3])C(O)O.S,246 ± 3,83 ± 3
C=CC(S)(C[SiH3])C(O)O>>C=C.OC(O)C(=S)C[SiH3],254 ± 9,87 ± 3
C=CC(S)(C[SiH3])C(O)O>>C=C[C@](C)(S)[C@H](O)O[SiH3],269 ± 3,-95 ± 3
C=CC(S)(C[SiH3])C(O)O>>C[C@H]1[SiH2]C[C@]1(S)C(O)O,277 ± 3,-22 ± 3
C=C=CCSC/N=C\C>>C/C=N\C=S.C=CC=C,169 ± 3,-3 ± 3
NOCC(N)OC=O>>N=CCON.O=CO,105 ± 2,76 ± 2
NOCC(N)OC=O>>N/C=C/ON.O=CO,161 ± 2,83 ± 2
CONCCF.NCCC1CN1>>CO.NCCC1(NCCF)CN1,266 ± 9,-150 ± 4